Calculated relative energies of isomers, kJ/mol (gas phase, no zero-point energy; best shapes found; from a machine-learned potential, ±3 kJ/mol)

isomer,energy
CC1=C[C@H](C)[C@](O)(Br)C1,0
C=C(C)CC(C)C(=O)Br,6
C=C1C[C@H](C)[C@](O)(Br)C1,7
C=C1C[C@H](C)[C@@](O)(Br)C1,7
CC1=C(Br)OC(C)(C)C1,24
CC1=C(Br)OCC(C)C1,35
C=C(C)C/C(C)=C(\O)Br,81
C=C(C)CO/C(Br)=C\C,128